Computed reactions, easiest found (gas phase, no zero-point energy; reactants and products apart; closed-shell steps only)

Start: C=NC(C)C.FC1=COCS1

| product | reaction energy (kcal/mol) | barrier (kcal/mol) |
|---|---|---|
| CC(C)=NC[C@H]1OCS[C@@H]1F | -38.5 ± 0.8 | 34.4 ± 0.8 |
| CC(C)=NCC1(F)COCS1 | -38.5 ± 0.8 | 35.1 ± 0.8 |

Start: CCO[C@]1(N)C[C@H](C)O1

| product | reaction energy (kcal/mol) | barrier (kcal/mol) |
|---|---|---|
| C=C(N)OCC.CC=O | 12.5 ± 0.6 | 36.5 ± 0.6 |
| CC1CC(=N)O1.CCO | 12.0 ± 0.6 | 49.3 ± 0.6 |
| C=CCC(N)(O)OCC | -3.9 ± 0.6 | 64.2 ± 0.6 |
| C=C.C[C@H]1C[C@@](N)(O)O1 | 16.4 ± 0.6 | 68.6 ± 0.6 |

Start: CCC1=COC[C@H](PC)[C@H]1C

| product | reaction energy (kcal/mol) | barrier (kcal/mol) |
|---|---|---|
| CC[C@]1(C=O)C[C@H](PC)[C@H]1C | 6.4 ± 0.8 | 70.5 ± 2.1 |

Start: C=C1CCC(C)=CC1(N)Cl

| product | reaction energy (kcal/mol) | barrier (kcal/mol) |
|---|---|---|
| C=C1CCC(C)=CC1=N.Cl | 10.6 ± 0.7 | 14.3 ± 0.7 |
| C=C1CC=C(C)C=C1N.Cl | 12.0 ± 0.7 | 22.2 ± 0.7 |
| C=C(C)[C@H]1CC(=C)[C@@]1(N)Cl | 26.7 ± 0.7 | 75.5 ± 2.1 |
| C=C1CC[C@]2(C)C[C@@]1(Cl)N2 | 13.7 ± 0.7 | 79.6 ± 2.1 |

Start: C/C=C/C(=O)CC

| product | reaction energy (kcal/mol) | barrier (kcal/mol) |
|---|---|---|
| C=C/C=C(\O)CC | 10.3 ± 0.3 | 68.4 ± 0.3 |
| CCC(=O)C1CC1 | 6.3 ± 0.3 | 69.9 ± 2.0 |
| CCC1CCC1=O | 6.2 ± 0.3 | 72.6 ± 2.0 |

Start: CC1(CCl)C=CCN=N1

| product | reaction energy (kcal/mol) | barrier (kcal/mol) |
|---|---|---|
| C=C/C=C(/C)CCl.N#N | -40.7 ± 0.7 | 13.2 ± 0.7 |
| CC1(CCl)C=C[CH-][NH+]=N1 | 4.3 ± 0.6 | 53.4 ± 0.6 |
| CCl.Cc1cccnn1 | -10.0 ± 0.6 | 54.9 ± 0.6 |
| C[C@]1(CCl)[C@H]2CC=NN21 | 6.1 ± 0.6 | 59.6 ± 0.6 |
| C[C@]12N=NCC[C@H]1[C@@H]2Cl | 9.8 ± 0.6 | 78.5 ± 0.6 |

Start: CB(C)C#CC(C)Br

| product | reaction energy (kcal/mol) | barrier (kcal/mol) |
|---|---|---|
| CC=C=C(Br)B(C)C | 2.7 ± 0.6 | 47.1 ± 2.1 |
| Br.C=CC#CB(C)C | 18.5 ± 0.6 | 50.1 ± 0.6 |
| CB(C)C1=C(Br)C1C | 22.2 ± 0.6 | 55.8 ± 2.1 |

Start: CC(C)(CF)/C(F)=N/N

| product | reaction energy (kcal/mol) | barrier (kcal/mol) |
|---|---|---|
| CC(C)(C#[N+][NH-])CF.F | 40.5 ± 0.6 | 48.8 ± 0.6 |
| CC(C)(CF)/C(F)=[NH+]/[NH-] | 31.8 ± 0.6 | 76.5 ± 0.7 |
| CCC(C)(F)/C(F)=N/N | -1.9 ± 0.6 | 85.3 ± 0.6 |

Start: FC1=CC(Br)S1.O=NCCCO

| product | reaction energy (kcal/mol) | barrier (kcal/mol) |
|---|---|---|
| O=NCCCO[C@]1(F)C[C@@H](Br)S1 | -32.1 ± 0.8 | 48.2 ± 0.8 |

Start: C/C=C/N=S.CCC1=CC1S

| product | reaction energy (kcal/mol) | barrier (kcal/mol) |
|---|---|---|
| CC[C@]12SN=C[C@H](C)[C@H]1[C@@H]2S | -76.7 ± 2.1 | 4.0 ± 2.1 |
| C/C=C/NSSC1C=C1CC | -40.2 ± 2.1 | 22.2 ± 2.1 |
| C/C=C/[N+]([S-])=C/C(=C/S)CC | -62.5 ± 2.1 | 22.4 ± 2.1 |
| CCC1=C(S)[C@H]1[C@@H](CC)N=S | -22.9 ± 2.1 | 27.3 ± 2.1 |

Start: CO[C@]1(C)C=CC=C[C@@H]1C

| product | reaction energy (kcal/mol) | barrier (kcal/mol) |
|---|---|---|
| COC1(C)CC=CC=C1C | -3.0 ± 0.4 | 42.0 ± 0.4 |
| COC1=CC=C[C@@H](C)[C@@H]1C | -5.9 ± 0.4 | 55.8 ± 0.4 |
| CO[C@]1(C)[C@@H]2C=CC[C@@]21C | 11.0 ± 0.4 | 59.0 ± 0.4 |
| CO[C@]1(C)CC=C[C@@H]2C[C@@H]21 | 7.6 ± 0.4 | 62.9 ± 0.4 |
| C[C@H]1[C@@H]2CC=C[C@@]1(C)OC2 | -17.1 ± 0.4 | 88.8 ± 0.5 |

Start: C/C=N/C=C\O.O=NC1CCS1

| product | reaction energy (kcal/mol) | barrier (kcal/mol) |
|---|---|---|
| C/C=N/[C@H](C=O)ON[C@@H]1CCS1 | -19.6 ± 0.8 | 21.4 ± 0.8 |
| C/C=N/C(CO)O/N=C1\CCS1 | -29.9 ± 0.8 | 31.4 ± 0.8 |